Ring closure (ring of 6), calculated (gas phase, no zero-point energy; machine-learned potential)

(barrier, reaction energy; kcal/mol)
C#C/C=C\C(C)=O>>CC1=CC=C=CO1  30.3 ± 0.3  +22.6 ± 0.3
O=C=C=C=C1NCC1=O>>O=C1C#CC2=C(CN2)O1  32.0 ± 0.6  +29.6 ± 0.7
C=NC(=C=C=CF)C(C)C#N>>C[C@H](C#N)C1=NC[C@H](F)C#C1  32.4 ± 0.8  +6.1 ± 0.8
C/C=C1/C/C1=C/CN>>CC1[NH2+]C[CH-]C2=C1C2  48.5 ± 0.6  +44.8 ± 0.6